Calculated reaction path (gas phase, electronic energies; machine-learned potential, ±0.6 kcal/mol)

C=C1OCOCC1(N)O → C=C1OCOCC1=O.N (loss of ammonia)

Reactant (Å):
C 0.737 1.997 -0.716
C 0.432 0.719 -0.528
O 0.481 -0.185 -1.571
C -0.685 -0.981 -1.653
O -0.912 -1.710 -0.486
C -1.130 -0.817 0.596
C 0.099 0.068 0.797
N 1.177 -0.764 1.301
O -0.182 1.076 1.735
H 0.994 2.354 -1.701
H 0.738 2.672 0.123
H -1.544 -0.331 -1.858
H -0.520 -1.687 -2.458
H -1.307 -1.417 1.486
H -1.994 -0.175 0.399
H 1.183 -1.648 0.808
H 2.068 -0.316 1.128
H 0.049 0.697 2.588

Transition state (Å), 38.3 kcal/mol above it:
C 0.655 2.087 -0.655
C 0.378 0.798 -0.513
O 0.537 -0.109 -1.546
C -0.589 -0.951 -1.700
O -0.871 -1.682 -0.546
C -1.210 -0.796 0.515
C -0.069 0.173 0.789
N 1.125 -0.630 1.376
O -0.250 0.987 1.848
H 0.973 2.484 -1.606
H 0.556 2.726 0.208
H -1.455 -0.334 -1.971
H -0.343 -1.655 -2.486
H -1.419 -1.396 1.399
H -2.097 -0.207 0.266
H 0.968 -1.625 1.492
H 2.005 -0.464 0.901
H 0.795 0.149 2.217

Product (Å), at 6.6 kcal/mol:
C 0.859 2.173 -0.530
C 0.168 1.033 -0.514
O 0.373 0.074 -1.474
C -0.709 -0.823 -1.614
O -0.961 -1.509 -0.436
C -1.494 -0.628 0.541
C -0.800 0.720 0.583
N 1.510 -1.093 1.431
O -1.076 1.522 1.445
H 1.564 2.383 -1.319
H 0.708 2.879 0.271
H -1.599 -0.265 -1.935
H -0.410 -1.543 -2.366
H -1.382 -1.097 1.513
H -2.557 -0.444 0.347
H 1.342 -2.058 1.179
H 2.005 -0.680 0.649
H 2.147 -1.091 2.216

Changing bonds at start, saddle and product (Å; atoms numbered as listed): C7–N8 1.45, 1.55, 3.06; O9–H18 0.96, 1.39, 4.22; N8–H18 2.25, 1.19, 1.01